Loss of ethanol, calculated (electronic energies, gas phase; products apart; closed-shell steps only; ±3 kJ/mol)

barrier, reaction energy in kJ/mol
- C[C@H](O)[C@@](O)(CN)CCO → CCO.NCC(=O)CCO: 387, 68
- CCO[C@](O)([SiH3])[C@H](C)OC → CCO.COC(C)C(=O)[SiH3]: 193, 48
- CCO[C@](N)([SiH3])[Si@@H](F)CC → CCO.CC[SiH](F)C(N)=[SiH2]: 185, 106
- CCOC1(Br)CCC=C1C → CC1=C(Br)CC=C1.CCO: 296, 85
- CCO[C@](C)(N)[C@@H](C)Br → C=C(N)C(C)Br.CCO: 258, 69
- CCO[C@](N)([SiH3])[Si@@H](F)CC → CC/[Si](F)=C(\N)[SiH3].CCO: 251, 138
- CCOC(C)(O)PO → CC(=O)PO.CCO: 187, 33
- CCO[C@](O)([SiH3])[C@H](C)OC → CCO.COC(C)C(O)=[SiH2]: 260, 151
- CCOC(C)(O)PO → C/C(O)=P/O.CCO: 209, 49
- C[C@H](O)[C@@](O)(CN)CCO → CC(O)C(=O)CN.CCO: 388, 61